Loss of formaldehyde, calculated barrier (gas phase, no zero-point energy; closed-shell steps only; ±0.6 kcal/mol)

barrier in kcal/mol
COn1cccnc1=O>>C=O.Oc1ncccn1  46.7
CN(CO)C1(CF)CC1>>C=O.CNC1(CF)CC1  40.5
C=C(O)C(N)(OC)C(=C)OC>>C=C(OC)/C(N)=C(\C)O.C=O  44.7
C/C=C(\[SiH3])C(CN)OC>>C=O.CC/C([SiH3])=C/CN  49.0
COCC1=NNCCN1>>C=C1NCCNN1.C=O  63.7